Lowest calculated barriers found (gas phase, no zero-point energy; relative to separate molecules)

Reactions of C=C1CCOC(=C)C1=C
→ C=C1OCCC2=C1CC2: activation energy 41.3 ± 0.4 kcal/mol, ΔE 6.3 ± 0.4 kcal/mol
→ C=CC(=C)C(=C)C(=C)O: activation energy 74.3 ± 0.4 kcal/mol, ΔE 6.0 ± 0.4 kcal/mol
→ C=C1O[C@@H]2C[C@]2(C)C1=C: activation energy 81.3 ± 2.0 kcal/mol, ΔE 5.2 ± 0.4 kcal/mol

Reactions of C=CCC(=O)OC(C)=O.Oc1ccccc1
→ CC(=O)OC(=O)C[C@@H]1C[C@H]2C=C[C@@H]1C(O)=C2: activation energy 30.9 ± 0.7 kcal/mol, ΔE -3.0 ± 0.7 kcal/mol